Calculated reactions, lowest barriers found (gas phase, no zero-point energy; relative to separate molecules; products apart, ions in contact; closed-shell steps only; machine-learned potential)

**FC1(Br)C=NNC1**
1. Br.FC1=CN=NC1; activation energy 140 ± 2 kJ/mol, ΔE = 92 ± 2 kJ/mol
2. Br.Fc1cn[nH]c1; activation energy 143 ± 2 kJ/mol, ΔE = -15 ± 2 kJ/mol
3. Brc1cn[nH]c1.F; activation energy 209 ± 2 kJ/mol, ΔE = -58 ± 2 kJ/mol
4. F[C@@H]1C=NN[C@@H]1Br; activation energy 241 ± 2 kJ/mol, ΔE = -1 ± 2 kJ/mol
5. BrC1=CN=NC1.F; activation energy 273 ± 2 kJ/mol, ΔE = 53 ± 2 kJ/mol
6. FC1(Br)C=[NH+][N-]C1; activation energy 274 ± 2 kJ/mol, ΔE = 83 ± 2 kJ/mol
7. FC1(Br)[C]NNC1; activation energy 320 ± 2 kJ/mol, ΔE = 151 ± 2 kJ/mol
8. Fc1c[nH][nH+]c1.[Br-]; activation energy 456 ± 9 kJ/mol, ΔE = -39 ± 2 kJ/mol

**FC1(F)CC1Br.NOC(=O)NS**
1. NOC(=O)N(S)C(F)(F)CCBr; activation energy 288 ± 4 kJ/mol, ΔE = -147 ± 4 kJ/mol

**COC/C(=C/S)OC**
1. C=C(CS)OC.C=O; activation energy 209 ± 2 kJ/mol, ΔE = 29 ± 2 kJ/mol
2. C=C(C=S)OC.CO; activation energy 259 ± 2 kJ/mol, ΔE = 47 ± 2 kJ/mol
3. COCC(C=S)OC; activation energy 326 ± 2 kJ/mol, ΔE = 14 ± 2 kJ/mol

**CCC(C#CN)CC=O**
1. CCC(C=C=N)/C=C\O; activation energy 262 ± 3 kJ/mol, ΔE = -17 ± 3 kJ/mol
2. CCC(C#CN)/C=C/O; activation energy 295 ± 3 kJ/mol, ΔE = 38 ± 3 kJ/mol
3. CCC1=C=C(N)C(O)C1; activation energy 323 ± 3 kJ/mol, ΔE = 58 ± 3 kJ/mol

**FC/C=C\CCl.O=c1socc1F**
1. O=C1SO[C@@H]([C@@H](/C=C\F)CCl)[C@@H]1F; activation energy 164 ± 4 kJ/mol, ΔE = -93 ± 4 kJ/mol
2. O=C1SOC[C@@]1(F)[C@@H](/C=C/Cl)CF; activation energy 171 ± 4 kJ/mol, ΔE = -84 ± 4 kJ/mol
3. O=C1SOC[C@@]1(F)[C@H](/C=C/Cl)CF; activation energy 173 ± 4 kJ/mol, ΔE = -87 ± 4 kJ/mol

**NC1(/N=N\SF)COC1**
1. F.N#[N+][S-].N=C1COC1; activation energy 56 ± 3 kJ/mol, ΔE = -58 ± 3 kJ/mol
2. C1OCC12N=NSN2.F; activation energy 72 ± 3 kJ/mol, ΔE = -41 ± 3 kJ/mol

**CC[C@@H](C)[C@](C)(F)[SiH3]**
1. CC[C@@H](C)[C@H](C)[SiH2]F; activation energy 156 ± 2 kJ/mol, ΔE = -216 ± 2 kJ/mol
2. CCC(C)C(C)=[SiH2].F; activation energy 286 ± 2 kJ/mol, ΔE = 123 ± 2 kJ/mol

**BrC1C[SiH2]S1.CC(Br)C(=O)Br**
1. C[C@@H](Br)[C@@]1(Br)O[SiH2]C[C@@H](Br)S1; activation energy 83 ± 3 kJ/mol, ΔE = -117 ± 3 kJ/mol

**C[C@@H]1OO[C@@]1(F)/N=N/F**
1. CC=O.O=C(F)/N=N/F; activation energy 119 ± 9 kJ/mol, ΔE = -246 ± 3 kJ/mol

**BCCC.N#CO**
1. CCCB/N=C\O; activation energy 4 ± 2 kJ/mol, ΔE = -244 ± 2 kJ/mol
2. C#N.CCCBO; activation energy 117 ± 2 kJ/mol, ΔE = -241 ± 2 kJ/mol
3. BCC(C)N[C]O; activation energy 317 ± 2 kJ/mol, ΔE = 12 ± 2 kJ/mol
4. BCC(C)C(=N)O; activation energy 319 ± 2 kJ/mol, ΔE = -129 ± 2 kJ/mol

**C=C=NCCN.SC1=COCO1**
1. C/C(=N/CCN)C1OCOC1=S; activation energy 53 ± 4 kJ/mol, ΔE = -201 ± 4 kJ/mol
2. C=C(NCCN)C1OCOC1=S; activation energy 63 ± 4 kJ/mol, ΔE = -198 ± 4 kJ/mol
3. C=C(NCCN)SC1=COCO1; activation energy 115 ± 4 kJ/mol, ΔE = -127 ± 4 kJ/mol
4. CSC1=COCO1.[C-]#[N+]CCN; activation energy 168 ± 4 kJ/mol, ΔE = -39 ± 4 kJ/mol
5. C#CN(CCN)C1(S)COCO1; activation energy 178 ± 4 kJ/mol, ΔE = -27 ± 4 kJ/mol

**C[C@H](C(=O)F)[C@@H](C)CO**
1. C[C@@H]1C(=O)OC[C@@H]1C.F; activation energy 143 ± 3 kJ/mol, ΔE = -6 ± 3 kJ/mol
2. C[C@H]1CO[C@@](O)(F)[C@H]1C; activation energy 170 ± 3 kJ/mol, ΔE = -6 ± 3 kJ/mol
3. C[C@H]1CO[C@](O)(F)[C@H]1C; activation energy 177 ± 3 kJ/mol, ΔE = -7 ± 3 kJ/mol
4. CC(=C=O)C(C)CO.F; activation energy 264 ± 3 kJ/mol, ΔE = 133 ± 3 kJ/mol
5. C/C=C(/O)F.C=CCO; activation energy 291 ± 3 kJ/mol, ΔE = 209 ± 3 kJ/mol
6. C=C(C)C(C)C(=O)F.O; activation energy 299 ± 3 kJ/mol, ΔE = 46 ± 3 kJ/mol
7. C/C(=C(/O)F)C(C)CO; activation energy 349 ± 3 kJ/mol, ΔE = 99 ± 3 kJ/mol
8. C[C@H](F)[C@@H](C)CO.[C-]#[O+]; activation energy 386 ± 3 kJ/mol, ΔE = 72 ± 3 kJ/mol
9. CC[C@@H](O)[C@H](C)C(=O)F; activation energy 438 ± 3 kJ/mol, ΔE = -14 ± 3 kJ/mol